Isomers by computed energy, kcal/mol (electronic energies, gas phase; best shapes found; from a machine-learned potential, ±0.5 kcal/mol)

COc1ccc(/C=C/[O-])cc1 < COc1ccc(/[C-]=C/O)cc1 < COc1ccc(/C=[C-]/O)cc1
0.0, 38.1, 40.1